Calculated reaction energies (gas phase, no zero-point energy; reactants and products apart; closed-shell steps only; from a machine-learned potential)

Start: FC([SiH3])P.N#COC1OS1
1. N=C(O[C@H]1OS1)P[C@@H](F)[SiH3]; ΔE -30 ± 1 kcal/mol  (addition)
2. F[C@H]([SiH3])PN[C]O[C@@H]1OS1; ΔE -5 ± 1 kcal/mol  (addition)
3. F[C@H]([SiH3])P/N=C/O[C@H]1OS1; ΔE -33 ± 1 kcal/mol  (addition)
4. N=C(O[C@H]1OS1)P[C@H](F)[SiH3]; ΔE -30 ± 1 kcal/mol  (addition)
Start: C/C=N/COO.FC#C/C=C\S
1. CCN(COO)C(C#CF)C=S; ΔE -4 ± 1 kcal/mol  (addition)
2. C[C@H](/N=C\OO)[C@@H](C#CF)CS; ΔE -23 ± 1 kcal/mol  (addition)
Start: FC1(F)COC(Cl)P1
1. FC1(F)COCP1Cl; ΔE -16 ± 1 kcal/mol
2. Cl.FC1(F)COC=P1; ΔE 10 ± 1 kcal/mol  (loss of hydrogen chloride)
3. F.FC1=PC(Cl)OC1; ΔE 14 ± 1 kcal/mol  (loss of hydrogen fluoride)
4. OCC(F)(F)/P=C\Cl; ΔE 12 ± 1 kcal/mol
5. F.FC1=COC(Cl)P1; ΔE 19 ± 1 kcal/mol  (loss of hydrogen fluoride)
6. O=CPC(F)(F)CCl; ΔE 4 ± 1 kcal/mol
Start: C/C(F)=N/OPS
1. CC(=N)F.O=PS; ΔE -36 ± 1 kcal/mol
Start: C[C@H]1BO[C@]12CC(=O)O2
1. B=O.C/C=C1/CC(=O)O1; ΔE 6 ± 1 kcal/mol  (retro-[2+2] cycloaddition)
2. C/C=C1\CC(=O)OBO1; ΔE -48 ± 1 kcal/mol
3. C/C=C1\OBCC(=O)O1; ΔE -15 ± 1 kcal/mol
4. CC1=[BH-]OC12CC(O)=[O+]2; ΔE 84 ± 2 kcal/mol  ([1,5] hydrogen shift)
Start: CCS[Si](F)(/C=C(/C)N)NC
1. CCS[Si](F)(CC(C)=N)NC; ΔE 1 ± 1 kcal/mol  ([1,3] hydrogen shift)
Start: OC(=S)C1(S)C=N1
1. N=CC(=S)C(=O)S; ΔE -25 ± 1 kcal/mol
2. O=C(S)C1(S)C=N1; ΔE -4 ± 1 kcal/mol  ([1,3] hydrogen shift)
3. O[C@]1(S)S[C@@]12C=N2; ΔE 23 ± 1 kcal/mol
4. C#[N+]/C(S)=C(\O)[S-]; ΔE 6 ± 1 kcal/mol  (ring opening)
5. N=CC(=S)C(O)=S; ΔE -23 ± 1 kcal/mol
6. C#[N+]/C(S)=C(/O)[S-]; ΔE 7 ± 1 kcal/mol  (ring opening)
Start: C/C=C(/C)[C@H](C)C[C@@H](C)Cl
1. C=CCC(C)/C(C)=C\C.Cl; ΔE 23 ± 1 kcal/mol  (loss of hydrogen chloride)
2. C/C=C(\C)CC.C=C(C)Cl; ΔE 25 ± 1 kcal/mol
3. C=C/C(C)=C/C.CC(C)Cl; ΔE 21 ± 1 kcal/mol
4. C[C@@H](Cl)CC1(C)[C@@H](C)[C@@H]1C; ΔE 8 ± 1 kcal/mol
5. CC[C@@]1(C)C[C@@H](Cl)C[C@H]1C; ΔE -12 ± 1 kcal/mol
Start: CC1(Cl)CC=NC1
1. CC1=CC=NC1.Cl; ΔE 13 ± 1 kcal/mol  (loss of hydrogen chloride)
2. C=C1CC=NC1.Cl; ΔE 21 ± 1 kcal/mol  (loss of hydrogen chloride)
3. CC1=CN=CC1.Cl; ΔE 15 ± 1 kcal/mol  (loss of hydrogen chloride)
4. CC1(Cl)C[C]NC1; ΔE 33 ± 1 kcal/mol  ([1,2] hydrogen shift)
5. C=NC/C=C(\C)Cl; ΔE 25 ± 1 kcal/mol
6. C=CNCC(=C)Cl; ΔE 24 ± 1 kcal/mol
Start: C=C1COC(Br)C(=C)S1
1. C=C(C)SC(=C)C(=O)Br; ΔE -7 ± 1 kcal/mol
2. C=C(C=O)S/C(C)=C/Br; ΔE 1 ± 1 kcal/mol
3. C=C(C=O)S/C(C)=C\Br; ΔE 2 ± 1 kcal/mol
4. Br[C@H]1OC[C@]23CC[C@@]12S3; ΔE 9 ± 1 kcal/mol
5. C#CC(Br)OCC(C)=S; ΔE 34 ± 1 kcal/mol
6. C=C=COC(Br)C(=C)S; ΔE 35 ± 1 kcal/mol
7. O=CC1CC/C(=C\Br)S1; ΔE -18 ± 1 kcal/mol
Start: CS/C=C1\CCC1(C)CO
1. C.CC1(CO)CC=C1C=S; ΔE 17 ± 1 kcal/mol  (loss of methane)
2. C=O.CS/C=C1\CCC1C; ΔE 22 ± 1 kcal/mol  (loss of formaldehyde)
Start: C/C(C=N)=C/C(C)C
1. CC(C)=C/C(C)=C\N; ΔE 0 ± 1 kcal/mol  ([1,5] hydrogen shift)
2. CC(C)=CC1(C)CN1; ΔE 17 ± 1 kcal/mol
3. C/C(=C/N)[C@H]1C[C@@H]1C; ΔE 11 ± 1 kcal/mol
4. C.C/C=C/C(C)=C=N; ΔE 26 ± 1 kcal/mol  (loss of methane)
5. CC(C)CC1(C)C=N1; ΔE 26 ± 1 kcal/mol